Retro-[4+2] cycloaddition, calculated (electronic energies, gas phase; products apart; closed-shell steps only; machine-learned potential, ±0.7 kcal/mol)

barrier, reaction energy in kcal/mol
CCC1=C(Cl)CNC(CC)O1>>C=C(Cl)C(=O)CC.CCC=N  36.9  +22.4
PC1=C=NCCO1>>C=NC#CP.C=O  38.0  +7.8
CC1=C=C(C#CS)CCO1>>C=C.CC(=O)C#CC#CS  39.3  +3.6
CCC1=C(C(C)C)CCCS1>>C=C.C=C(C(=S)CC)C(C)C  54.7  +42.2
CC1CC(N)=NOC1=S>>C=C(N)N=O.CC=C=S  85.0  +60.3
O=c1ccn(Br)cc1>>C#C.O=C=C/C=N/Br  86.6  +66.0
N#Cn1ccc(=O)cc1>>C#C.N#C/N=C/C=C=O  87.5  +67.1
CS(=O)n1ccc(=O)cc1>>C#C.CS(=O)/N=C/C=C=O  91.1  +66.9
Nn1ccc(=O)cc1>>C#C.N/N=C/C=C=O  94.7  +72.1
O=c1ccn(C(F)F)cc1>>C#C.O=C=C/C=N/C(F)F  94.7  +74.5
O=c1ccn(C2CO2)cc1>>C#C.O=C=C/C=N/C1CO1  95.3  +73.2
CC(=O)n1ccc(=O)cc1>>C#C.CC(=O)/N=C/C=C=O  99.9  +78.1
O=c1ccn(C2CCC2)cc1>>C#C.O=C=C/C=N/C1CCC1  101.1  +77.2
CC(C)n1ccc(=O)cc1>>C#C.CC(C)/N=C/C=C=O  101.2  +76.7